Computed reactions, easiest found (gas phase, electronic energies; relative to separate molecules; products apart, ions in contact; from a machine-learned potential)

reaction, reaction energy, barrier (kcal/mol)
C=N.CS>>CSCN,-22.5 ± 0.3,28.1 ± 0.3
C=N.CS>>C=NC.S,0.1 ± 0.3,72.8 ± 0.3
C=N.CS>>CNSC,-11.3 ± 0.3,73.8 ± 0.3
CS.N=COC(F)(F)F>>CSC(N)OC(F)(F)F,-17.0 ± 0.6,36.4 ± 0.7
CS.N=COC(F)(F)F>>C[SH+]C=N.[O-]C(F)(F)F,33.7 ± 0.6,41.5 ± 0.7